Isomers by computed energy, kJ/mol (gas phase, electronic energies; best shapes found; from a machine-learned potential)

isomer,energy
C=CC([S-])=C=[N+]=O,0
C=C(C=C=S)N=O,28 ± 2
O=[N+]=C1CC=C1[S-],145 ± 9
O=N[C@]12C[C@H]1C2=S,145 ± 2

---

isomer,energy
C=NCC1SC/C1=C/S,0
C=NC[C@H]1[C@H](S)[C@@]12CS2,59 ± 3
C=NC[C@@H]1/C(=C/S)[C@H]1S,81 ± 3
C=NCC1=C(CS)C1S,128 ± 3
C=NCC(C=[SH+])C(=C)[S-],159 ± 3

---

isomer,energy
O=C=NC(=O)S,0
N#COC(=O)S,110 ± 2
N#COC(O)=S,139 ± 2

---

isomer,energy
O=C1[C@H]2CN[C@H](C2)[C@H]1O,0
O=C1[C@H]2C[C@H](CN2)[C@@H]1O,17 ± 3
O=CC(=O)C1CCNC1,38 ± 3
O/C=C(\O)C1CC=NC1,52 ± 3
OC1=C(O)[C@H]2C[C@@H]1CN2,70 ± 3
O[C@@H]1[C@H]2C[C@@H]3CN2[C@@]31O,176 ± 3
OC1=C2CN[C@H](C2)[C@H]1O,244 ± 3
O=C1[C@H](O)[C@H]2[CH-][C@@H]1C[NH2+]2,251 ± 3